Isomers by computed energy, kcal/mol (electronic energies, gas phase; best shapes found; from a machine-learned potential)

C=C1OC/C1=C/C  0.0
C#C/C(=C\C)CO  5.0 ± 0.3
C=C=C(C=C)CO  6.0 ± 0.3
C=C=C1COC1C  17.0 ± 0.3
CCC1=C=COC1  31.8 ± 0.3

N/N=C1/C=C(Cl)CNC1  0.0
NNC1=CC(Cl)=CNC1  6.7 ± 0.6
NNC12C=C(Cl)CN1C2  25.0 ± 0.6

CCC(C)(C=O)CC=N  0.0
CCC(C)(C=O)/C=C/N  0.3 ± 0.6
C[C@@]1(C=O)CC[C@@H]1CN  6.4 ± 0.6
CC[C@@]1(C)[C@H](O)[C@H]1C=N  15.1 ± 0.6

C/C=C(/C)SC(C)(C)[SiH2]N  0.0
C=C(CC)SC(C)(C)[SiH2]N  1.8 ± 0.7
CC1(SC(C)(C)[SiH2]N)CC1  8.4 ± 0.7

N[C@H]1O[C@@H](S)[C@H](C=S)S1  0.0
N=CS[C@@H](C=S)[C@@H](O)S  10.2 ± 0.7
S=C[C@@H]1SCNO[C@H]1S  36.5 ± 0.6
S=CONCS/C=C/S  41.9 ± 0.6
C=NO[C@@H](S)[C@@H](S)C=S  44.3 ± 0.6
ONCSC(C=S)C=S  48.1 ± 0.6
[O-]NCSC(C=S)C=[SH+]  86.9 ± 2.1

C#Cc1cccc(CC)n1  0.0
C#CC(C#C)=NC(=C)CC  70.8 ± 0.7
C#CC1=C=CC/C(=C\C)N1  72.0 ± 0.7
C#CC1=C=CCC(CC)=N1  73.3 ± 0.7
C#CC12C=C1CC(CC)=N2  83.4 ± 0.7
C#CC1=NC(CC)CC#C1  89.8 ± 0.7

N/C=C1/OC(F)C=C1F  0.0
N=CC1=C(F)CC(F)O1  0.5 ± 0.6
N=CC(=O)[C@@]1(F)C[C@@H]1F  20.7 ± 0.6
F[C@@H]1C[C@]2(F)NC=C2O1  31.0 ± 0.6
N=C[C-]1[OH+]C(F)C=C1F  68.7 ± 0.6

C/C=C(/N)NCC=C=S  0.0
C#CSC(C)C(=N)CN  9.1 ± 0.6
C#CS[C@@H](C)[C@]1(N)CN1  24.4 ± 0.6
CC1S[C-]=C[NH+]2CC12N  49.5 ± 0.6

NN1CN2[C@H](CO[C@@H]2O)O1  0.0
NN1COC(N(O)C=O)C1  6.4 ± 0.7
N/N=C/[C@@H]1OC[C@H](O)N1O  12.9 ± 0.7
N=NC[C@@H]1OC[C@H](O)N1O  16.8 ± 0.7
NN1C[C@@H]2OC[C@H](O1)N2O  37.7 ± 0.7
NN1CC2OCC(O1)[NH+]2[O-]  57.6 ± 0.7

C=CC1(C)CCCC(Cl)=N1  0.0
C[C@@H]1[C@H]2CC(Cl)=N[C@]1(C)C2  3.3 ± 0.7
C=C/C(C)=N/C(Cl)=C\CC  19.2 ± 0.7
C=C/C(C)=N\C(Cl)=C/CC  19.7 ± 0.7